Computed reactions and their energies (gas phase, no zero-point energy; products apart, ions in contact; closed-shell steps only; from a machine-learned potential, ±0.6 kcal/mol)

From C/C(C=O)=C(\O)C#N
* CC1=COC(=N)C1=O, ΔE = -5 kcal/mol
* CC(=C=O)C(O)=C=N, ΔE = +37 kcal/mol  ([1,5] hydrogen shift)
* CC(=C=O)C(O)C#N, ΔE = +11 kcal/mol  ([1,3] hydrogen shift)
* C=C(C=O)C(O)=C=N, ΔE = +32 kcal/mol  ([1,5] hydrogen shift)


From C[C@@H]1C[C@@H]1[CH+]Cc1ccccc1
* C=CC.C=C[CH+]c1ccccc1, ΔE = +11 kcal/mol  (loss of propene)


From CC(=N)[C@@H]1C=C(N)[C@@H]1C
* C/C=C(N)\C=C\C(C)=N, ΔE = -9 kcal/mol  (ring opening)
* CCC(C=C=N)C(C)=N, ΔE = +3 kcal/mol


From C=C([C@H](C)CPN)[C@@H](O)Br
* Br.C=C(C=O)C(C)CPN, ΔE = +13 kcal/mol  (loss of hydrogen bromide)
* C[C@@H]1CPN[C@]1(C)[C@@H](O)Br, ΔE = -15 kcal/mol
* C[C@@H]1CPNC[C@H]1[C@@H](O)Br, ΔE = -10 kcal/mol


From N#CC1=CC[C@@H]2S[C@H]12
* N#CC1=CC(S)C=C1, ΔE = +1 kcal/mol
* C=C/C(C#N)=C\C=S, ΔE = +15 kcal/mol
* N#CC1=CCC=C1S, ΔE = -2 kcal/mol
* N#CC1=CC(=S)CC1, ΔE = -7 kcal/mol


From C#C/C(N)=C\C
* C=C=C(N)C=C, ΔE = +1 kcal/mol  ([1,5] hydrogen shift)
* C#CC(=N)CC, ΔE = -2 kcal/mol  ([1,3] hydrogen shift)
* C#C/C([NH3+])=[C-]\C, ΔE = +65 kcal/mol  ([1,3] hydrogen shift)
* C#C.CC=C=N, ΔE = +34 kcal/mol  (loss of acetylene)